Calculated reactions, lowest barriers found (gas phase, electronic energies; relative to separate molecules; products apart, ions in contact; closed-shell steps only; from a machine-learned potential)

# C[C@@H](O)[C@H]1CSC1=O

| product | barrier (kJ/mol) | reaction energy (kJ/mol) |
|---|---|---|
| CC=O.OC1=CCS1 | 198 ± 2 | +174 ± 2 |
| C[C@H]1OC(=O)[C@@H]1CS | 200 ± 2 | +9 ± 2 |
| C=CC(C)O.O=C=S | 220 ± 2 | +20 ± 2 |
| C[C@@H](O)[C@H](C#[O+])C[S-] | 274 ± 2 | +254 ± 9 |
| C=CO.OC1=CCS1 | 275 ± 2 | +213 ± 2 |
| C=S.CC(O)C=C=O | 276 ± 2 | +198 ± 2 |
| CC(O)C(=C=O)CS | 282 ± 3 | +87 ± 2 |

# CCCOC(C)(O)CN

| product | barrier (kJ/mol) | reaction energy (kJ/mol) |
|---|---|---|
| CC(=O)CN.CCCO | 205 ± 3 | +61 ± 3 |
| C=C(CN)OCCC.O | 292 ± 3 | +90 ± 3 |
| CC(=O)CN.CCC=O.[H][H] | 292 ± 3 | +158 ± 3 |
| CCCO/C(C)=C\N.O | 294 ± 3 | +86 ± 3 |
| CCCO/C(C)=C/N.O | 301 ± 3 | +99 ± 3 |
| C.CCCOC(=O)CN | 344 ± 3 | -3 ± 3 |
| CCCOC(C)=O.CN | 372 ± 9 | +14 ± 3 |

# CN(C)/C=C/c1ccco1.Cl

| product | barrier (kJ/mol) | reaction energy (kJ/mol) |
|---|---|---|
| CN(C)C(Cl)Cc1ccco1 | 33 ± 3 | -66 ± 3 |
| CN(C)C(Cl)/C=C1\CC=CO1 | 45 ± 3 | +7 ± 3 |
| C[N+](C)=C/C=C1/CC=CO1.[Cl-] | 67 ± 3 | +52 ± 3 |

# CC(=O)/N=C1/CCCOC1

| product | barrier (kJ/mol) | reaction energy (kJ/mol) |
|---|---|---|
| C/C(O)=N/C1=COCCC1 | 131 ± 3 | +12 ± 3 |
| C/C(O)=N/[C@@]12COC[C@@H]1C2 | 195 ± 3 | +69 ± 3 |
| C=C(CCC=O)NC(C)=O | 266 ± 3 | -33 ± 3 |
| C1COCC(/N=C2\CO2)C1 | 325 ± 3 | +161 ± 3 |
| C=CC/C(CO)=N/C(C)=O | 339 ± 3 | +44 ± 3 |
| C=C1COCCO/C(C)=N\1 | 351 ± 3 | +90 ± 3 |

# BO.CN(C)C=C=O

| product | barrier (kJ/mol) | reaction energy (kJ/mol) |
|---|---|---|
| CN(C)/C=C\OBO | 57 ± 2 | -256 ± 2 |
| CN(C)C(BO)C=O | 73 ± 2 | -160 ± 2 |
| BO/C(O)=C/N(C)C | 154 ± 2 | -76 ± 2 |

# CO.C[Si](C)(C)C=C=O

| product | barrier (kJ/mol) | reaction energy (kJ/mol) |
|---|---|---|
| COC(=O)C[Si](C)(C)C | 164 ± 3 | -145 ± 3 |
| C[OH+][Si](C)(C)/C=C(\C)[O-] | 235 ± 3 | +69 ± 3 |
| CC(C(=O)O)[Si](C)(C)C | 288 ± 3 | -183 ± 3 |

# C=NC#CC1CCC=N1

| product | barrier (kJ/mol) | reaction energy (kJ/mol) |
|---|---|---|
| C=[N+]=C=CC1CC=C[N-]1 | 218 ± 3 | +164 ± 9 |
| C=N/C=C1\C2CC=CN12 | 243 ± 3 | +36 ± 3 |
| C1=NC[C@@H]2CC[C@@H]3C=1N23 | 268 ± 3 | +153 ± 3 |
| CN=C=C=C1CCC=N1 | 287 ± 3 | -20 ± 3 |
| [C]1N2C[C@@]12[C@@H]1CCC=N1 | 305 ± 3 | +181 ± 3 |
| C=N[C][C@@H]1[C@@H]2CC=N[C@H]12 | 305 ± 3 | +66 ± 3 |
| CN=C=C1[C@H]2CC=N[C@@H]12 | 311 ± 3 | +23 ± 3 |

# C1=CCC=C1.C=C=O

| product | barrier (kJ/mol) | reaction energy (kJ/mol) |
|---|---|---|
| O=C1C[C@@H]2C=CC[C@H]12 | 94 ± 2 | -95 ± 1 |
| CC(=O)C1C=CC=C1 | 127 ± 1 | -117 ± 1 |
| C#COC1C=CCC1 | 187 ± 1 | +83 ± 1 |

# C=CC=C=O.CP(C)C

| product | barrier (kJ/mol) | reaction energy (kJ/mol) |
|---|---|---|
| C/C=C\C(=O)CP(C)C | 223 ± 3 | -113 ± 3 |
| C=CCC(=O)CP(C)C | 260 ± 3 | -105 ± 3 |

# S=C=N/N=C1/CS1

| product | barrier (kJ/mol) | reaction energy (kJ/mol) |
|---|---|---|
| C=C1N=NC(=S)S1 | 141 ± 9 | -72 ± 2 |
| S=C=NN1CC1=S | 162 ± 2 | +86 ± 2 |
| N#CCSN=C=S | 165 ± 9 | -142 ± 2 |
| C=S.[C-]#[N+]N=C=S | 220 ± 2 | +174 ± 2 |
| S=C1N=NC12CS2 | 222 ± 2 | +72 ± 2 |

# N#C[C@@]1(C(=O)S)[C@H]2CN3C[C@@]21O3

| product | barrier (kJ/mol) | reaction energy (kJ/mol) |
|---|---|---|
| [C-]#[N+]C12CN(CC=C1C(=O)S)O2 | 261 ± 9 | -163 ± 4 |

# CC#CCC(=C=O)C(S)Cl

| product | barrier (kJ/mol) | reaction energy (kJ/mol) |
|---|---|---|
| CC#CC[C@@H]1C(=O)S[C@@H]1Cl | 184 ± 3 | -84 ± 3 |
| CC1=CCC(=C=O)C(Cl)S1 | 232 ± 9 | -142 ± 3 |
| CC#CCC#CO.S=CCl | 251 ± 3 | +219 ± 3 |
| C=C=C1C[C@@]1(C=O)[C@@H](S)Cl | 299 ± 3 | +61 ± 3 |